Easiest reactions found, calculated (electronic energies, gas phase; relative to separate molecules; products apart, ions in contact; from a machine-learned potential)

{
 "reactant": "CCCC/C(N)=N\\CCl",
 "reactions_kcal_mol": [
  {
   "product": "CCCCC(=N)NCCl",
   "reaction_energy": 0,
   "barrier": 43,
   "error": 1,
   "type": "[1,3] hydrogen shift"
  }
 ]
}

---

{
 "reactant": "C=CCCN=C=[O+]C(C)(C)C",
 "reactions_kcal_mol": [
  {
   "product": "C=C(C)C.C=CCCNC#[O+]",
   "reaction_energy": 10,
   "barrier": 18,
   "error": 1
  }
 ]
}

---

{
 "reactant": "N/C(CO)=C(/N)C(N)F",
 "reactions_kcal_mol": [
  {
   "product": "F.N=C(CO)/C(N)=C\\N",
   "reaction_energy": 10,
   "barrier": 27,
   "error": 1,
   "type": "loss of hydrogen fluoride"
  },
  {
   "product": "C=C(N)C(=N)C(N)F.O",
   "reaction_energy": 8,
   "barrier": 42,
   "error": 1,
   "type": "loss of water"
  },
  {
   "product": "N.N=C(CO)/C(N)=C/F",
   "reaction_energy": 15,
   "barrier": 45,
   "error": 1,
   "type": "loss of ammonia"
  },
  {
   "product": "N[C@H](F)[C@H](N)[C@]1(N)CO1",
   "reaction_energy": 9,
   "barrier": 48,
   "error": 1
  },
  {
   "product": "N/C(=C\\F)C(N)(N)CO",
   "reaction_energy": 5,
   "barrier": 79,
   "error": 2,
   "type": "[1,3] shift of a group"
  }
 ]
}

---

{
 "reactant": "C=C(C)[C@@H](C)[C@@H](C)Cl",
 "reactions_kcal_mol": [
  {
   "product": "C=CC(C)C(=C)C.Cl",
   "reaction_energy": 21,
   "barrier": 55,
   "error": 1,
   "type": "loss of hydrogen chloride"
  },
  {
   "product": "C=C(C)/C(C)=C\\C.Cl",
   "reaction_energy": 18,
   "barrier": 55,
   "error": 1,
   "type": "loss of hydrogen chloride"
  },
  {
   "product": "C=CCl.CC=C(C)C",
   "reaction_energy": 27,
   "barrier": 62,
   "error": 1
  },
  {
   "product": "C[C@H](C1CC1)[C@@H](C)Cl",
   "reaction_energy": 8,
   "barrier": 83,
   "error": 2
  }
 ]
}

---

{
 "reactant": "CC1=C(O)C=CSN1C",
 "reactions_kcal_mol": [
  {
   "product": "C/N=C(C)/C(O)=C\\C=S",
   "reaction_energy": -7,
   "barrier": 18,
   "error": 1,
   "type": "ring opening"
  },
  {
   "product": "C=N/C(C)=C(/O)CC=S",
   "reaction_energy": -2,
   "barrier": 54,
   "error": 1
  }
 ]
}

---

{
 "reactant": "O[C@]1(F)O[C@H](Cl)O1",
 "reactions_kcal_mol": [
  {
   "product": "Cl.O=COC(=O)F",
   "reaction_energy": -11,
   "barrier": 26,
   "error": 1,
   "type": "loss of hydrogen chloride"
  },
  {
   "product": "O=C(O)F.O=CCl",
   "reaction_energy": -14,
   "barrier": 31,
   "error": 1,
   "type": "retro-[2+2] cycloaddition"
  }
 ]
}

---

{
 "reactant": "CC(O)(Br)C(=S)C#CO",
 "reactions_kcal_mol": [
  {
   "product": "Br.CC(=O)C(=S)C#CO",
   "reaction_energy": 14,
   "barrier": 31,
   "error": 1,
   "type": "loss of hydrogen bromide"
  },
  {
   "product": "CC(O)(Br)C(S)=C=C=O",
   "reaction_energy": -15,
   "barrier": 31,
   "error": 1,
   "type": "[1,5] hydrogen shift"
  },
  {
   "product": "CC(=O)Br.OC=C=C=S",
   "reaction_energy": -3,
   "barrier": 45,
   "error": 1
  },
  {
   "product": "C=C(O)Br.OC=C=C=S",
   "reaction_energy": 18,
   "barrier": 57,
   "error": 1
  },
  {
   "product": "CC(O)(Br)C(=S)C=C=O",
   "reaction_energy": -35,
   "barrier": 65,
   "error": 1
  }
 ]
}

---

{
 "reactant": "C=C=C=CC=O.CN=C(O)O",
 "reactions_kcal_mol": [
  {
   "product": "CN(CC#C/C=C\\O)C(=O)O",
   "reaction_energy": -41,
   "barrier": 17,
   "error": 1,
   "type": "addition"
  },
  {
   "product": "C=C=C/C=C\\O.C=NC(=O)O",
   "reaction_energy": -13,
   "barrier": 30,
   "error": 1
  },
  {
   "product": "C=NC(=O)O.CC#C/C=C\\O",
   "reaction_energy": -17,
   "barrier": 34,
   "error": 1
  }
 ]
}

---

{
 "reactant": "N=CON.SC1=CCSS1",
 "reactions_kcal_mol": [
  {
   "product": "NOC=[NH2+].[S-]C1=CCSS1",
   "reaction_energy": 5,
   "barrier": 5,
   "error": 1,
   "type": "hydrogen transfer between molecules"
  },
  {
   "product": "NOCNC1CSSC1=S",
   "reaction_energy": -15,
   "barrier": 37,
   "error": 1,
   "type": "addition"
  }
 ]
}

---

{
 "reactant": "CC(C)C1=C=NCCO1",
 "reactions_kcal_mol": [
  {
   "product": "C=C.CC(C)C(=O)C#N",
   "reaction_energy": -31,
   "barrier": 24,
   "error": 1,
   "type": "retro-[4+2] cycloaddition"
  },
  {
   "product": "C=NC#CC(C)C.C=O",
   "reaction_energy": 12,
   "barrier": 40,
   "error": 1,
   "type": "retro-[4+2] cycloaddition"
  },
  {
   "product": "CC(C)C1C#[N+][CH-]CO1",
   "reaction_energy": 14,
   "barrier": 46,
   "error": 1,
   "type": "hydrogen shift"
  }
 ]
}

---

{
 "reactant": "C=C(C)OC1C/C(=C\\N)C=N1",
 "reactions_kcal_mol": [
  {
   "product": "CC(=O)CC1N=CC/C1=C\\N",
   "reaction_energy": -12,
   "barrier": 33,
   "error": 1,
   "type": "[3,3] sigmatropic shift"
  }
 ]
}

---

{
 "reactant": "CNCC(F)N(C)C",
 "reactions_kcal_mol": [
  {
   "product": "CNC[C]N(C)C.F",
   "reaction_energy": 47,
   "barrier": 36,
   "error": 1,
   "type": "loss of hydrogen fluoride"
  },
  {
   "product": "CN/C=C/N(C)C.F",
   "reaction_energy": 15,
   "barrier": 38,
   "error": 1,
   "type": "loss of hydrogen fluoride"
  },
  {
   "product": "C[NH2+]C[C-](F)N(C)C",
   "reaction_energy": 71,
   "barrier": 72,
   "error": 1,
   "type": "[1,3] hydrogen shift"
  }
 ]
}